Calculated reaction path (gas phase, electronic energies; machine-learned potential, ±0.6 kcal/mol)

C#CC(C)N(C)CC=C → CC1=C=CC(C)CN1C

22
reactant, positions in Å
C -3.0 0.6 0.3
C -1.9 0.0 0.3
C -0.6 -0.6 0.4
C -0.4 -1.4 1.7
N 0.5 0.4 0.2
C 0.4 1.5 1.2
C 0.5 0.8 -1.2
C 1.1 -0.2 -2.1
C 1.8 -1.2 -1.8
H -4.0 1.0 0.2
H -0.5 -1.3 -0.4
H -0.6 -0.7 2.6
H 0.6 -1.8 1.8
H -1.2 -2.2 1.8
H 1.3 2.1 1.0
H -0.5 2.1 1.0
H 0.4 1.1 2.2
H -0.5 1.2 -1.5
H 1.2 1.7 -1.2
H 1.0 0.1 -3.2
H 2.2 -1.9 -2.5
H 2.0 -1.5 -0.7

22
transition state, 49.4 kcal/mol above the reactant
C -1.7 0.1 -1.2
C -1.6 -0.2 0.1
C -0.3 -0.6 0.7
C -0.3 -1.2 2.0
N 0.7 0.5 0.4
C 0.7 1.5 1.4
C 0.6 1.0 -0.9
C -0.2 0.0 -1.8
C 0.4 -1.3 -1.8
H -2.5 0.4 -1.8
H -0.1 -1.4 -0.1
H -0.6 -0.5 2.8
H 0.7 -1.6 2.2
H -0.9 -2.1 2.0
H 1.5 2.2 1.2
H -0.2 2.1 1.5
H 0.9 1.1 2.4
H 0.1 2.0 -0.9
H 1.6 1.1 -1.3
H -0.3 0.4 -2.8
H -0.0 -2.1 -2.4
H 1.4 -1.4 -1.5

22
product, -6.3 kcal/mol relative to the reactant
C -1.7 -0.1 -1.2
C -1.7 -0.3 0.1
C -0.7 -0.3 0.9
C -0.5 -1.1 2.2
N 0.4 0.6 0.6
C 1.0 1.5 1.5
C 0.4 1.0 -0.8
C -0.3 -0.0 -1.8
C 0.5 -1.3 -1.8
H -2.6 0.2 -1.8
H 0.5 -1.8 -0.9
H -0.7 -0.5 3.1
H 0.5 -1.5 2.3
H -1.2 -1.9 2.1
H 2.0 1.7 1.2
H 0.4 2.4 1.6
H 1.0 1.0 2.5
H -0.1 2.0 -1.0
H 1.4 1.1 -1.1
H -0.3 0.4 -2.8
H 0.0 -2.0 -2.5
H 1.5 -1.2 -2.1

Bond lengths, start to saddle to product (Å; atoms in order): C3-H11 1.09, 1.18, 2.62; C1-C8 4.83, 1.60, 1.52; C9-H11 2.69, 1.75, 1.09